Computed reactions and their energies (electronic energies, gas phase; products apart; from a machine-learned potential, ±0.6 kcal/mol)

O=C=NC1(S)CCO1
1. O=C1N=C(S)CCO1; energy change -21.7 kcal/mol  ([1,3] shift of a group)
2. O=C=NC(=S)CCO; energy change -15.7 kcal/mol
3. N#CO.S=C1CCO1; energy change 27.2 kcal/mol
4. N=C=O.S=C1CCO1; energy change 2.6 kcal/mol  (loss of isocyanic acid)
5. O=CC/C(S)=N\C=O; energy change -4.1 kcal/mol
6. N#CO.SC1=CCO1; energy change 49.0 kcal/mol
7. C=C.O=C=NC(=O)S; energy change -4.5 kcal/mol  (retro-[2+2] cycloaddition)
8. CCOC(=S)N=C=O; energy change -18.0 kcal/mol